Loss of acetic acid, calculated barrier and reaction energy (gas phase, electronic energies; products apart; closed-shell steps only)

(barrier, reaction energy; kcal/mol)
- CC#CC(S)(CF)OC(C)=O → CC#CC(=S)CF.CC(=O)O: 21 ± 1, 7 ± 1
- CC(=O)On1ccc(=O)cc1 → CC(=O)O.O=C1C=C=NC=C1: 60 ± 1, 21 ± 1
- O=C(O)CC1(S)CC1 → CC(=O)O.S=C1CC1: 93 ± 1, 32 ± 1
- N#Cc1ccc(CN(C=O)CC(=O)O)cc1 → CC(=O)O.N#Cc1ccc(CN=C=O)cc1: 96 ± 2, 9 ± 1
- CC(C)CN(C=O)CC(=O)O → CC(=O)O.CC(C)CN=C=O: 97 ± 1, 7 ± 1
- CS(=O)(=O)CN(C=O)CC(=O)O → CC(=O)O.CS(=O)(=O)CN=C=O: 101 ± 1, 10 ± 1